[1,5] hydrogen shift, calculated barrier and reaction energy (gas phase, no zero-point energy; closed-shell steps only; from a machine-learned potential)

(barrier, reaction energy; kJ/mol)
- O=C(/C=C(\O)F)CCF → O=C(F)/C=C(\O)CCF: 3 ± 3, -39 ± 3
- CS/C(O)=C/C(=O)C[Si](C)(C)C → CSC(=O)/C=C(\O)C[Si](C)(C)C: 3 ± 4, -24 ± 4
- CS(=O)/C(O)=C/C(=O)CB(O)O → CS(=O)C(=O)/C=C(\O)CB(O)O: 12 ± 4, -7 ± 4
- CC(=O)/C=C(\O)c1ccccc1 → C/C(O)=C/C(=O)c1ccccc1: 12 ± 2, -2 ± 2
- CC(=O)CC(=O)/C=C(\O)c1ccc(F)cc1 → CC(=O)C/C(O)=C/C(=O)c1ccc(F)cc1: 13 ± 5, 1 ± 5
- O=C(/C=C(\O)c1ccc(Cl)cc1)CCO → O=C(/C=C(\O)CCO)c1ccc(Cl)cc1: 15 ± 4, 1 ± 4
- C[Si](C)(C)CC(=O)/C=C(\O)Br → C[Si](C)(C)C/C(O)=C/C(=O)Br: 16 ± 3, -31 ± 3
- C=C/C(O)=C/C(=O)COC → C=CC(=O)/C=C(\O)COC: 17 ± 2, 6 ± 2
- O=C(/C=C\O)CCl → O=C/C=C(\O)CCl: 17 ± 2, 3 ± 2
- COCC(=O)/C=C\O → COC/C(O)=C/C=O: 17 ± 1, 3 ± 1
- C#C/C(O)=C/C(=O)Cc1ccc(N)cc1 → C#CC(=O)/C=C(\O)Cc1ccc(N)cc1: 17 ± 4, -1 ± 4
- N#CCC(=O)/C=C\O → N#CC/C(O)=C/C=O: 17 ± 2, 3 ± 2
- C=CC/C(O)=C/C(=O)Cc1ccccc1 → C=CCC(=O)/C=C(\O)Cc1ccccc1: 17 ± 3, -2 ± 3
- COC(=O)CC(=O)/C=C(\O)C(C)(C)C → COC(=O)C/C(O)=C/C(=O)C(C)(C)C: 18 ± 2, 3 ± 2
- O=C(/C=C\O)CB(O)O → O=C/C=C(\O)CB(O)O: 18 ± 3, 8 ± 3
- O=C(/C=C\O)CC(F)(F)F → O=C/C=C(\O)CC(F)(F)F: 18 ± 3, 4 ± 3
- Nc1ccc(CC(=O)/C=C\O)cc1 → Nc1ccc(C/C(O)=C/C=O)cc1: 18 ± 4, 0 ± 4
- O=C(/C=C\O)Cc1ccccc1 → O=C/C=C(\O)Cc1ccccc1: 19 ± 2, 1 ± 2
- CCC(=O)/C=C(\O)[Si](C)(C)C → CC/C(O)=C/C(=O)[Si](C)(C)C: 24 ± 3, 12 ± 3
- N/C(O)=C\C(=O)CC(F)F → N=C(O)/C=C(\O)CC(F)F: 28 ± 3, 16 ± 3
- O=C/C(O)=C/C(=O)Cc1cccs1 → O=CC(=O)/C=C(\O)Cc1cccs1: 29 ± 4, 1 ± 4
- CNC=C=C(O)NC → CNC([O-])=C=C[NH2+]C: 62 ± 2, 51 ± 2
- N/C=C\C=C\P → N=C/C=C\CP: 127 ± 2, 5 ± 2
- O=C=C/C=C(\O)Cl → O=C/C=C\C(=O)Cl: 143 ± 2, -53 ± 2
- N/C=C(\CON)C(=O)CS → N=C/C(CON)=C(\O)CS: 314 ± 3, 12 ± 3